Computed activation energies (gas phase, no zero-point energy; relative to separate molecules; closed-shell steps only; machine-learned potential)

C#CC(=O)C(C)(C)CC
- C=C(C)CC.C=C=C=O: Ea = 56.8 ± 0.4 kcal/mol
- C=C1CCC(C)(C)C1=O: Ea = 67.8 ± 2.0 kcal/mol
- C#CC=O.CC=C(C)C: Ea = 79.3 ± 0.4 kcal/mol

---

CC[Si@H](SS)[C@H]1NC1=S
- CC[Si@H](SS)[C@@H]1SC1=N: Ea = 27.3 ± 0.7 kcal/mol  ([1,3] shift of a group)
- CC[SiH](CN=C=S)SS: Ea = 38.9 ± 0.6 kcal/mol
- CC[SiH](SS)C(N)=C=S: Ea = 55.0 ± 0.6 kcal/mol
- CC[Si@H](SS)[C@H]1N=C1S: Ea = 57.5 ± 0.6 kcal/mol  ([1,3] hydrogen shift)

---

C=C=C=CCOC
- C=C=CC=C.C=O: Ea = 48.7 ± 0.3 kcal/mol  (loss of formaldehyde)
- CC#C/C=C/OC: Ea = 60.5 ± 0.3 kcal/mol  ([1,5] hydrogen shift)
- C=CC#CCOC: Ea = 74.0 ± 0.3 kcal/mol  ([1,5] shift of a group)

---

C#C/C(F)=C1\C=C2COC21
- C#CC(F)=C=CC1=COC1: Ea = 21.7 ± 0.7 kcal/mol  (ring opening)
- FC1=C=COCC2=CC1=C2: Ea = 72.4 ± 0.7 kcal/mol  ([1,5] shift of a group)

---

CCC12CP1C2
- C=PC(=C)CC: Ea = 48.6 ± 0.4 kcal/mol
- CC=C1CPC1: Ea = 61.7 ± 0.4 kcal/mol
- CCC1(C)C=P1: Ea = 78.4 ± 0.4 kcal/mol

---

C=C(C#N)CF.C=CC(F)N=O
- C=C(/C=N/C/C=C(\F)N=O)CF: Ea = 47.0 ± 0.8 kcal/mol  (addition)

---

C#CSC(=O)C(C)(O)OC
- C=C=S.COC(C)=O.[C-]#[O+]: Ea = 37.7 ± 0.8 kcal/mol
- C#CSC(=O)C(C)=O.CO: Ea = 44.1 ± 0.7 kcal/mol  (loss of methanol)
- C#CS/C(O)=C(\C)O.C=O: Ea = 63.0 ± 0.7 kcal/mol  (loss of formaldehyde)
- C#CSC(=O)C(=C)OC.O: Ea = 73.1 ± 0.7 kcal/mol  (loss of water)
- C.C#CSC(=O)C(=O)OC: Ea = 88.1 ± 0.7 kcal/mol  (loss of methane)

---

CC(F)C1=COO1.CC/C(Br)=N/C
- C=N[C@](Br)(CC)[C@@]1([C@H](C)F)COO1: Ea = 37.4 ± 0.9 kcal/mol  (addition)